[1,5] hydrogen shift, calculated (gas phase, electronic energies; closed-shell steps only)

barrier, reaction energy in kcal/mol
- C=C(O)C(=O)C#CO → C=C(O)C(O)=C=C=O: 36.0 ± 0.3, -14.1 ± 0.3
- C=C1COC(C)C=C1C → CC1=CC(C)=C(C)CO1: 63.8 ± 0.4, -5.1 ± 0.4
- SC1=CC(S)C=C1 → SC1=CC=C(S)C1: 29.9 ± 0.5, -2.5 ± 0.5
- C[C@@H]1C[C@@H](Cl)C=C(F)C1=S → CC1CC(Cl)=CC(F)=C1S: 64.8 ± 0.7, 1.6 ± 0.7
- C=C=C(CC)C(=O)CBr → C#C/C(CC)=C(/O)CBr: 88.3 ± 0.6, 9.1 ± 0.6